Computed reactions, easiest found (gas phase, no zero-point energy; products apart; closed-shell steps only; machine-learned potential)

Reactant: CP[C@@]12C[C@@H](C[C@H]1C)NN2C
Product: CNNC1CC(C)=C(PC)C1
Barrier: 58.3 ± 2.2 kcal/mol
Reaction energy: 5.3 ± 0.8 kcal/mol

Reactant: CP[C@@]12C[C@@H](C[C@H]1C)NN2C
Product: CP[C@@]1(C)[C@H](C)CC=NN1C
Barrier: 104.7 ± 0.8 kcal/mol
Reaction energy: -2.2 ± 0.8 kcal/mol

Reactant: C[C@@]1(O)C(=C=O)[C@@H]1S
Product: CC(=O)C(S)C=C=O
Barrier: 29.9 ± 0.6 kcal/mol
Reaction energy: -26.6 ± 0.6 kcal/mol

Reactant: C[C@@]1(O)C(=C=O)[C@@H]1S
Product: CC(O)(C=S)C=C=O
Barrier: 30.4 ± 0.6 kcal/mol
Reaction energy: -16.6 ± 0.6 kcal/mol

Reactant: C[C@@]1(O)C(=C=O)[C@@H]1S
Product: CC#CC=S.O.[C-]#[O+]
Barrier: 63.9 ± 0.6 kcal/mol
Reaction energy: 8.8 ± 0.6 kcal/mol

Reactant: C=C=C(C)/C(C=C)=C\O
Product: C=C/C(C)=C(/C=C)C=O
Barrier: 21.1 ± 0.4 kcal/mol
Reaction energy: -16.9 ± 0.4 kcal/mol

Reactant: C=C=C(C)/C(C=C)=C\O
Product: C=C=C(C)C1=CCC1O
Barrier: 39.4 ± 0.4 kcal/mol
Reaction energy: 9.6 ± 0.4 kcal/mol

Reactant: C=C=C(C)/C(C=C)=C\O
Product: C=Cc1coc(C)c1C
Barrier: 46.5 ± 0.4 kcal/mol
Reaction energy: -38.2 ± 0.4 kcal/mol

Reactant: C=C=C(C)/C(C=C)=C\O
Product: C=C=C(C)/C(C=O)=C/C
Barrier: 76.5 ± 2.0 kcal/mol
Reaction energy: -6.0 ± 0.4 kcal/mol

Reactant: N/N=C1/CCCC1=O
Product: N=NC1=C(O)CCC1
Barrier: 13.7 ± 0.6 kcal/mol
Reaction energy: 10.8 ± 0.6 kcal/mol

Reactant: N/N=C1/CCCC1=O
Product: N=NC1CCC=C1O
Barrier: 75.8 ± 0.6 kcal/mol
Reaction energy: 19.3 ± 0.6 kcal/mol

Reactant: N/N=C1/CCCC1=O
Product: NNC1=CCCC1=O
Barrier: 78.3 ± 0.6 kcal/mol
Reaction energy: 5.3 ± 0.6 kcal/mol

Reactant: N/N=C1/CCCC1=O
Product: C=CC/C(C=O)=N/N
Barrier: 89.0 ± 0.6 kcal/mol
Reaction energy: 23.6 ± 0.6 kcal/mol